Computed activation energies (gas phase, no zero-point energy; machine-learned potential, ±0.02 eV)

Reactions of OC1C=C=NCN1
→ C=N.N#C/C=C/O: barrier 0.54 eV  (retro-[4+2] cycloaddition)
→ C#CNCNC=O: barrier 1.01 eV
→ C#CN=C.N=CO: barrier 1.19 eV  (retro-[4+2] cycloaddition)
→ C=C=NCNC=O: barrier 1.20 eV
→ NCN=C=CC=O: barrier 1.67 eV
Reactions of C[C@@H]1[C@H]2N[C@](O)(S)[C@@]12C=S
→ C[C@@H]1[C@@H](N)[C@@]1(C=S)C(O)=S: barrier 1.09 eV